C=CC(=O)CC(F)(F)F with 7 partners: lowest computed barriers found (gas phase, no zero-point energy; relative to separate molecules; closed-shell steps only; ±3 kJ/mol)

| partner | products | barrier (kJ/mol) | reaction energy (kJ/mol) |
|---|---|---|---|
| hydroxyborane | C/C=C(/CC(F)(F)F)OBO | 47 | -231 |
| formonitrile oxide | O=C(CC(F)(F)F)C1CC=NO1 | 29 | -189 |
| phosphaethene | FC(F)(F)CC1=CCPCO1 | 34 | -129 |
| hydrogen chloride | O/C(=C\CCl)CC(F)(F)F | 52 | -42 |
| phosphine | O=C(CCP)CC(F)(F)F | 171 | -103 |
| aniline | Nc1ccccc1C/C=C(/O)CC(F)(F)F | 300 | -65 |
| hydrogen cyanide | FC(F)(F)CC1=CCN=CO1 | 105 | -69 |